Calculated reactions (gas phase, electronic energies; closed-shell steps only; from a machine-learned potential, ±0.02 eV)

CC1=[CH:1][C@@H:2](N)[C@H:3](C)[O:4]1>>CC([CH2:1]/[C:2](N)=[CH:3]\C)=[O:4]
broken C2–H5, C3–O4; formed C1–H5
activation energy 2.92 eV; ΔE = -0.11 eV

CC1=[CH:1][C@@H:2]([NH2:3])[C@H](C)O1>>CC(OC(C)[CH:2]=[NH:3])=[CH2:1]
broken C1–C2, N3–H4; formed C1–H4
activation energy 3.08 eV; ΔE = 0.69 eV

CC1=C[C@@H:1]([NH2:2])[C@H:3](C)O1>>C/C(=C/[CH:1]=[NH:2])O[CH2:3]C
broken C1–C3, N2–H4; formed C3–H4
activation energy 4.33 eV; ΔE = 0.68 eV